Calculated relative energies of isomers, kcal/mol (electronic energies, gas phase; best shapes found; ±0.6 kcal/mol)

NC/N=C/N=C/S < NC/N=C/N1CS1 < C=S=N/C=N/CN < NCN[CH-][N+]1=CS1
0.0, 17.8, 26.0, 65.4

CC(Br)SC(C)(C)N ≈ CS[C@](C)(N)[C@@H](C)Br < CC(Br)C(C)(C)SN < CC(C)C(C)(Br)SN
0.0, 0.0, 3.2, 4.5

CC([O-])(F)CN < CC(N)([O-])CF < [CH2-]C(N)(O)CF < CC(N)(O)[CH-]F
0.0, 17.0, 43.7, 47.7

C[BH-]([OH2+])P1CN=C1C < CBP1CN1C(C)O < CBP1CN(O)C1C < CBP(C)C(C)N=O
0.0, 11.8, 38.4, 38.8

O=CC1=C(F)C=NCN1 < O=C=C1NCNC=C1F < C=N/C=C(/F)C(=N)C=O < C=N/C=C(/F)C(N)=C=O
0.0, 13.4, 19.3, 22.3

CP1CCOC(C)(Br)C1 < C[C@H](Br)[C@H]1OCCP1C < C=CP(C)[C@H](O)[C@H](C)Br
0.0, 6.6, 18.4